Isomers, calculated energies in kJ/mol (gas phase, electronic energies; best shapes found; ±2 kJ/mol)

isomer,energy
C/C(=N/N)C(F)(F)[SiH3],0
C=C(NN)C(F)(F)[SiH3],33
NNC(C[SiH3])=C(F)F,41
C/C(=[NH+]\[NH-])C(F)(F)[SiH3],76
C/C(=[NH+]/[NH-])C(F)(F)[SiH3],83

isomer,energy
CC(=O)CCN(C)C,0
C=C(C)OCN(C)C,60
CN(C)COC1CC1,125

isomer,energy
C/N=C(\Cl)C1=CCC1,0
C=NC(Cl)=C1CCC1,15
ClC1=NCC12CCC2,26
C/N=C(\Cl)[C@@]12C[C@@H]1C2,71
C=[NH+][C-](Cl)C1=CCC1,134

isomer,energy
N=CN(C=S)CCl,0
S=C/N=C/NCCl,14
N[C@H]1[C@H](Cl)N1C=S,106